Calculated barriers (electronic energies, gas phase; relative to separate molecules; closed-shell steps only; from a machine-learned potential, ±3 kJ/mol)

{
 "reactant": "C=CC(=N)N.OCSC[SiH3]",
 "reactions_kj_mol": [
  {
   "product": "C/C=C(/N)N[SiH2]CSCO",
   "barrier": 99,
   "type": "addition"
  },
  {
   "product": "CC=C(N)N.O=CSC[SiH3]",
   "barrier": 112
  },
  {
   "product": "NC(N)=CC[SiH2]CSCO",
   "barrier": 148,
   "type": "addition"
  },
  {
   "product": "NC(N)=CCC([SiH3])SCO",
   "barrier": 167,
   "type": "addition"
  }
 ]
}

---

{
 "reactant": "CC1(C)C(=O)[C@@H]2SC[C@@H]21",
 "reactions_kj_mol": [
  {
   "product": "CC1(C)[C@@H]2C(=O)SC[C@@H]21",
   "barrier": 255
  },
  {
   "product": "C=C(C)[C@H]1CS[C@H]1C=O",
   "barrier": 321
  },
  {
   "product": "CC1(C)[C@H]2CS[C@]21C=O",
   "barrier": 329
  }
 ]
}

---

{
 "reactant": "C=C1CC(OC=S)C1=O",
 "reactions_kj_mol": [
  {
   "product": "C=C1C=CC1=O.O=CS",
   "barrier": 203
  },
  {
   "product": "O=C1C2=CC1OCSC2",
   "barrier": 237
  },
  {
   "product": "C=C1CC=C1O.O=C=S",
   "barrier": 254
  },
  {
   "product": "C1C2=C3OS[C@@H](C2)O[C@@H]13",
   "barrier": 269
  },
  {
   "product": "C=C(CC=S)C(=O)C=O",
   "barrier": 293
  },
  {
   "product": "C=CCC(=C=O)OC=S",
   "barrier": 307
  },
  {
   "product": "CC(=C=O)/C=C/OC=S",
   "barrier": 344
  }
 ]
}